Easiest reactions found, calculated (electronic energies, gas phase; reactants and products apart; machine-learned potential)

**CPC1=C(C)S1.ClCN1CCN1**

| product | barrier (kcal/mol) | reaction energy (kcal/mol) | kind |
|---|---|---|---|
| CP/C(=C(/C)[S-])[NH+]1CCN1CCl | 17.6 ± 0.8 | -22.6 ± 0.9 |  |
| CP/C([S-])=C(\C)[NH+]1CCN1CCl | 32.1 ± 0.9 | -35.0 ± 0.9 |  |

**C=C1CC(=C)C(Cl)(CC)C1**

| product | barrier (kcal/mol) | reaction energy (kcal/mol) | kind |
|---|---|---|---|
| C=C1CC(=C)/C(=C/C)C1.Cl | 45.4 ± 0.7 | +17.5 ± 0.7 | loss of hydrogen chloride |
| CC[C@]1(Cl)C[C@]23CC[C@]12C3 | 85.9 ± 2.1 | +48.7 ± 0.7 |  |
| C=C1C[C@]2(C)CC[C@]2(Cl)C1 | 101.9 ± 0.7 | -0.2 ± 0.7 |  |
| C=C1C[C@H]2CCC[C@]2(Cl)C1 | 103.4 ± 0.7 | -9.1 ± 0.7 |  |
| C=C1[C@H]2C[C@H]2C[C@@]1(Cl)CC | 121.0 ± 2.1 | +7.8 ± 0.7 |  |

**C=C(F)N=C=O.C=C(O)COF**

| product | barrier (kcal/mol) | reaction energy (kcal/mol) | kind |
|---|---|---|---|
| C=C(F)NC(=O)CC(=O)COF | 22.4 ± 0.8 | -22.4 ± 0.8 | addition |
| O=C1CC(O)(COF)CC(F)=N1 | 27.2 ± 0.9 | -36.0 ± 0.8 | [4+2] cycloaddition |
| C=C(C=O)OC(=O)/N=C(/C)F.F | 28.9 ± 2.2 | -96.3 ± 0.8 |  |
| CC(F)(CC(=O)COF)N=C=O | 32.3 ± 0.9 | -34.1 ± 0.8 | addition |

**C#COC(=O)C(C)=O**

| product | barrier (kcal/mol) | reaction energy (kcal/mol) | kind |
|---|---|---|---|
| C=C=O.C=C=O.[C-]#[O+] | 47.9 ± 0.4 | -4.1 ± 0.3 |  |

**N#CO.S=C=C=CCCl**

| product | barrier (kcal/mol) | reaction energy (kcal/mol) | kind |
|---|---|---|---|
| O=C=NC(S)=C=CCCl | 18.2 ± 0.7 | -37.2 ± 0.6 | addition |
| O=C=NC(=C=S)CCCl | 24.5 ± 0.6 | -49.1 ± 0.6 | addition |
| N=C(O)C(=S)C#CCCl | 27.2 ± 0.6 | -26.2 ± 0.6 | addition |
| OC1=NC(CCl)C#CS1 | 27.4 ± 0.7 | -6.6 ± 0.6 | [4+2] cycloaddition |
| N#COC(S)=C=CCCl | 28.1 ± 0.6 | -7.9 ± 0.6 | addition |

**C[C@H]1O[C@@H]1N=N.O=C(Br)SCO**

| product | barrier (kcal/mol) | reaction energy (kcal/mol) | kind |
|---|---|---|---|
| C[C@H]1O[C@@H]1Br.N#N.O=CSCO | 44.5 ± 0.9 | -45.2 ± 0.8 | loss of nitrogen |
| C[C@H]1O/C1=N\N[C@@](O)(Br)SCO | 54.4 ± 0.8 | +1.1 ± 0.8 | addition |